[R]C(N)(O)CC=O (loss of water): calculated barriers for 5 substituents R (electronic energies, gas phase; products apart; closed-shell steps only; lowest routes found; machine-learned potential, ±0.6 kcal/mol)

R = chloro: NC(O)(Cl)CC=O → N=C(Cl)CC=O.O

| R | barrier (kcal/mol) | reaction energy (kcal/mol) |
|---|---|---|
| isopropyl | 52 | 13 |
| vinyl | 57 | 10 |
| H | 59 | 16 |
| carboxy | 61 | 13 |
| chloro | 61 | 14 |